Calculated reaction path (gas phase, electronic energies; from a machine-learned potential, ±3 kJ/mol)

C=C1OCCOC1S → C[C@]12OCCO[C@H]1S2

16
reactant, positions in Å
C -1.980 -0.263 1.188
C -0.912 -0.099 0.414
O -0.433 -1.131 -0.354
C 0.983 -1.297 -0.217
C 1.700 0.001 -0.492
O 1.217 1.014 0.376
C -0.174 1.197 0.244
S -0.644 2.005 -1.336
H -2.388 0.572 1.734
H -2.470 -1.222 1.246
H 1.268 -2.064 -0.933
H 1.200 -1.643 0.797
H 1.558 0.307 -1.532
H 2.764 -0.095 -0.290
H -0.460 1.901 1.020
H -0.900 0.876 -2.005

16
transition state, 167 kJ/mol above the reactant
C -2.163 0.006 0.123
C -0.787 -0.096 0.375
O -0.219 -1.262 0.329
C 1.222 -1.365 0.123
C 1.753 -0.087 -0.461
O 1.397 0.957 0.417
C 0.002 1.188 0.378
S -0.598 2.127 -1.073
H -2.699 0.764 0.681
H -2.694 -0.916 -0.065
H 1.343 -2.223 -0.533
H 1.662 -1.568 1.095
H 1.340 0.101 -1.456
H 2.838 -0.122 -0.518
H -0.218 1.743 1.291
H -1.851 0.808 -0.849

16
product, -18 kJ/mol relative to the reactant
C -2.178 0.037 0.377
C -0.795 0.245 -0.167
O -0.295 -0.924 -0.722
C 1.034 -1.252 -0.325
C 1.936 -0.047 -0.360
O 1.482 0.905 0.598
C 0.141 1.193 0.474
S -0.535 1.813 -1.121
H -2.569 0.961 0.794
H -2.154 -0.735 1.147
H 1.373 -2.017 -1.021
H 1.024 -1.665 0.688
H 1.948 0.403 -1.354
H 2.946 -0.311 -0.060
H -0.197 1.747 1.339
H -2.834 -0.292 -0.425

Changing bonds at start, saddle and product (Å; atoms numbered as listed): S8–H16 1.34, 1.83, 3.19; C1–H16 3.56, 1.30, 1.09; C2–S8 2.75, 2.66, 1.85


COCc1ccc(C#N)cc1.[Br-] → CBr.N#Cc1ccc(C[O-])cc1 (substitution at carbon)

21
reactant, positions in Å
C -0.031 1.412 0.733
O -1.441 1.470 0.894
C -1.781 2.132 2.098
C 0.280 0.284 -0.204
C 0.579 -0.976 0.319
C 0.840 -2.038 -0.534
C 0.799 -1.847 -1.918
C 1.072 -2.940 -2.806
N 1.290 -3.817 -3.531
C 0.497 -0.590 -2.448
C 0.242 0.466 -1.585
H 0.332 2.363 0.319
H 0.447 1.224 1.699
H -2.866 2.109 2.175
H -1.330 1.627 2.955
H -1.448 3.178 2.079
H 0.615 -1.098 1.399
H 1.080 -3.014 -0.137
H 0.471 -0.453 -3.520
H 0.009 1.444 -1.985
Br 0.754 -0.181 3.959

21
transition state, 329 kJ/mol above the reactant
C -0.083 1.419 0.561
O -1.306 1.194 1.135
C -1.488 1.981 3.104
C 0.247 0.298 -0.398
C 0.346 -1.008 0.098
C 0.614 -2.067 -0.750
C 0.769 -1.839 -2.126
C 1.038 -2.930 -3.013
N 1.256 -3.811 -3.736
C 0.659 -0.544 -2.633
C 0.402 0.511 -1.766
H -0.023 2.375 -0.000
H 0.715 1.442 1.326
H -2.466 1.631 2.818
H -1.339 2.047 4.172
H -1.140 2.853 2.569
H 0.206 -1.160 1.161
H 0.703 -3.074 -0.367
H 0.772 -0.376 -3.695
H 0.309 1.516 -2.155
Br 0.220 0.295 3.654

21
product, 169 kJ/mol relative to the reactant
C -0.303 1.695 0.370
O -0.421 1.231 1.618
C -0.109 0.651 4.248
C -0.080 0.618 -0.695
C -0.015 -0.716 -0.299
C 0.177 -1.727 -1.230
C 0.309 -1.409 -2.586
C 0.499 -2.445 -3.555
N 0.649 -3.283 -4.342
C 0.249 -0.071 -2.996
C 0.057 0.924 -2.053
H -1.193 2.265 -0.007
H 0.546 2.412 0.212
H -0.452 -0.028 3.483
H -0.797 1.477 4.361
H 0.894 0.991 4.039
H -0.127 -0.900 0.762
H 0.226 -2.763 -0.924
H 0.352 0.168 -4.047
H 0.008 1.961 -2.366
Br -0.057 -0.299 5.969

Changing bonds at start, saddle and product (Å; atoms numbered as listed): O2–C3 1.42, 2.13, 2.71; C3–Br21 3.90, 2.46, 1.97